Computed reactions, easiest found (gas phase, electronic energies; reactants and products apart; closed-shell steps only)

product, reaction energy, barrier (eV)

CCC(=C=O)SN
CC/C(=C\[O-])[S+]=N	0.52 ± 0.02	2.29 ± 0.03
NSC1(C=O)CC1	0.29 ± 0.02	2.72 ± 0.02
CCC=C=O.N=S	1.86 ± 0.09	2.79 ± 0.02
CC[C-]1[S+]2NC12O	0.55 ± 0.02	2.87 ± 0.02
CCC1SNC1=O	-0.50 ± 0.02	2.98 ± 0.02
C=C.NSC#CO	2.68 ± 0.02	3.16 ± 0.02
CC/C(=C/[O-])[S+]=N	0.66 ± 0.02	3.66 ± 0.09


C/C=C1\NNC(C)C1=O
C/C=C1\[NH2+]NC(C)=C1[O-]	2.18 ± 0.03	2.98 ± 0.03
C=CC1=C(O)C(C)NN1	0.61 ± 0.03	3.24 ± 0.03
C/C=C1\NNC(C)=C1O	0.28 ± 0.03	3.28 ± 0.03
C/C=N/NC(=C=O)CC	0.90 ± 0.03	3.98 ± 0.09
CC[C@]12NN1[C@H](C)C2=O	1.09 ± 0.03	4.04 ± 0.03
C/C=C1\N2N[C@H](C)[C@@]12O	2.40 ± 0.03	4.43 ± 0.03


C=C(C)SC1(C)CC1
C=C(C)CCC(C)=S	-0.41 ± 0.02	2.29 ± 0.03
C=C1CC1.CC(C)=S	1.43 ± 0.02	2.54 ± 0.02
C=C=C.CC1(S)CC1	1.68 ± 0.02	3.98 ± 0.03


CN=C=C(C)SN
CC=C=NC.N=S	1.81 ± 0.09	2.89 ± 0.02


C=C(C)C(O)=S.N/N=C(/N)C=O
CC(C)(C(O)=S)C(N)(C=O)N=N	-0.44 ± 0.04	1.05 ± 0.04


COCC(=O)O.O=C=CC(=S)Cl
COCC(=O)O/C(O)=C/C(=S)Cl	-0.32 ± 0.04	0.40 ± 0.04
COCC(=O)OC(=O)CC(=S)Cl	-0.65 ± 0.04	0.69 ± 0.04
COCC(O)(O)SC(Cl)=C=C=O	0.86 ± 0.04	1.17 ± 0.04